Computed reactions, easiest found (gas phase, electronic energies; reactants and products apart; from a machine-learned potential)

From C#CC(C)(OC)N(C)C=S

| product | reaction energy (kcal/mol) | barrier (kcal/mol) |
|---|---|---|
| C/N=C/SC=C=C(C)OC | +0.2 ± 0.7 | 35.3 ± 0.7 |
| C/N=C\SC=C=C(C)OC | +1.1 ± 0.7 | 38.8 ± 0.8 |
| C=C=C(C)N(C)C=S.C=O | +6.5 ± 0.7 | 44.9 ± 0.7 |
| C=C=C(C)OC.CN=C=S | +3.9 ± 0.7 | 47.0 ± 0.7 |
| C#CC(=C)OC.C/N=C\S | +27.0 ± 0.7 | 49.0 ± 0.7 |
| C=C=C(C)OC.C=NC=S | +25.1 ± 0.7 | 60.8 ± 0.8 |

* * *

From N=N[SiH2]C=C=O

| product | reaction energy (kcal/mol) | barrier (kcal/mol) |
|---|---|---|
| N#N.[H][H].[O+]#CC=[SiH-] | +3.0 ± 0.4 | 37.8 ± 0.5 |
| N/N=[SiH]/C=C=O | +13.4 ± 0.4 | 51.8 ± 0.4 |

* * *

From FC1=C[C@@H]2O[C@H]12.O=c1oscc1O

| product | reaction energy (kcal/mol) | barrier (kcal/mol) |
|---|---|---|
| O=C1OS[C@@H]([C@@]2(F)C[C@@H]3O[C@@H]32)C1=O | -35.3 ± 0.9 | 24.1 ± 1.0 |
| O=C1OS[C@@H]([C@@H]2[C@@H](F)[C@H]3O[C@H]32)C1=O | -33.2 ± 0.9 | 27.9 ± 1.0 |
| O=C1OS[C@H]([C@@H]2[C@@H](F)[C@H]3O[C@H]32)C1=O | -32.9 ± 0.9 | 30.2 ± 0.9 |
| O=c1oscc1O[C@@H]1[C@@H](F)[C@H]2O[C@@H]12 | -24.9 ± 0.9 | 48.2 ± 0.9 |

* * *

From Nc1n[nH]cc1CCl

| product | reaction energy (kcal/mol) | barrier (kcal/mol) |
|---|---|---|
| Nc1[nH]ncc1CCl | +3.0 ± 0.6 | 51.5 ± 0.6 |
| NC1=C(CCl)CN=N1 | +25.4 ± 0.6 | 52.2 ± 0.6 |
| N=c1[nH][nH]cc1CCl | +22.8 ± 0.6 | 67.3 ± 0.6 |
| NC1=N[NH2+][C-]=C1CCl | +59.7 ± 0.6 | 82.8 ± 0.6 |
| N=C1[N-][NH+]=CC1CCl | +36.7 ± 0.6 | 94.7 ± 0.6 |